Calculated start, saddle point and product (gas phase, no zero-point energy; machine-learned potential, ±3 kJ/mol)

C/C(=N\C=S)C1(N)CO1 → C=C(/N=C\S)C1(N)CO1 ([1,5] hydrogen shift)

Start (Å)
C 1.54 0.53 0.05
C 0.05 0.36 0.09
N -0.77 1.33 0.21
C -0.44 2.65 0.30
S -0.01 3.60 -0.95
C -0.52 -1.00 -0.10
N -1.92 -1.04 -0.24
C 0.18 -2.18 0.41
O 0.30 -1.82 -0.98
H 2.07 -0.40 0.22
H 1.86 1.28 0.78
H 1.82 0.90 -0.93
H -0.59 3.07 1.29
H -2.26 -0.27 -0.80
H -2.22 -1.92 -0.63
H -0.42 -3.06 0.60
H 1.08 -2.09 0.99

Saddle point (Å), 118 kJ/mol above the start
C 1.50 0.57 0.08
C 0.15 0.32 0.34
N -0.73 1.27 0.67
C -0.63 2.48 0.15
S 0.52 3.10 -0.94
C -0.43 -1.03 0.04
N -1.83 -1.09 -0.01
C 0.33 -2.23 0.40
O 0.34 -1.76 -0.95
H 2.11 -0.24 -0.29
H 2.00 1.30 0.70
H 1.22 1.57 -0.81
H -1.45 3.15 0.39
H -2.23 -0.27 -0.45
H -2.15 -1.93 -0.48
H -0.23 -3.15 0.57
H 1.27 -2.14 0.93

Product (Å), +23 kJ/mol from the start
C 1.76 0.51 0.26
C 0.45 0.25 0.41
N -0.42 1.07 1.15
C -0.87 2.16 0.70
S -0.58 2.94 -0.86
C -0.18 -0.99 -0.12
N -1.36 -0.75 -0.87
C -0.03 -2.25 0.61
O 0.75 -1.98 -0.58
H 2.38 -0.20 -0.26
H 2.20 1.40 0.68
H 0.38 2.09 -1.25
H -1.55 2.73 1.32
H -1.17 -0.16 -1.67
H -1.76 -1.62 -1.20
H -0.79 -3.01 0.49
H 0.54 -2.26 1.53

Bond lengths, start to saddle to product (Å; atoms in order): C1–H12 1.09, 1.36, 2.58; S5–H12 3.26, 1.69, 1.34


C/C=C/[C@@](C)(F)[C@@H](Cl)SCl → C/C=C/C(C)(F)C(=S)Cl.Cl (loss of hydrogen chloride)

Start (Å)
C 2.68 -0.61 -0.90
C 1.26 -0.86 -0.54
C 0.36 0.11 -0.34
C -1.07 -0.13 0.03
C -2.00 0.48 -1.00
F -1.31 -1.49 0.08
C -1.35 0.44 1.43
Cl -3.02 0.11 1.93
S -0.33 -0.27 2.76
Cl 1.27 0.97 2.70
H 2.93 -1.08 -1.85
H 2.89 0.46 -0.98
H 3.35 -1.03 -0.15
H 0.94 -1.89 -0.41
H 0.65 1.15 -0.45
H -1.77 0.05 -1.98
H -1.86 1.56 -1.05
H -3.04 0.26 -0.76
H -1.20 1.51 1.44

Saddle point (Å), 251 kJ/mol above the start
C 2.60 -0.94 -1.11
C 1.16 -1.07 -0.74
C 0.42 -0.07 -0.27
C -1.03 -0.19 0.08
C -1.88 0.68 -0.84
F -1.45 -1.50 -0.08
C -1.25 0.15 1.56
Cl -2.94 0.28 2.04
S -0.10 -0.12 2.73
Cl 0.31 2.38 2.64
H 2.76 -1.23 -2.15
H 2.95 0.08 -0.97
H 3.21 -1.61 -0.50
H 0.70 -2.05 -0.86
H 0.86 0.91 -0.13
H -1.69 0.36 -1.87
H -1.60 1.72 -0.74
H -2.93 0.56 -0.61
H -0.72 1.40 1.78

Product (Å), +22 kJ/mol from the start
C 2.16 -2.39 -0.98
C 0.82 -1.74 -0.82
C 0.65 -0.52 -0.33
C -0.70 0.14 -0.20
C -0.81 1.41 -1.02
F -1.67 -0.74 -0.65
C -1.00 0.49 1.27
Cl -2.66 0.30 1.70
S 0.09 1.09 2.29
Cl -2.32 3.79 3.26
H 2.31 -2.71 -2.01
H 2.96 -1.71 -0.70
H 2.23 -3.28 -0.35
H -0.05 -2.32 -1.11
H 1.49 0.08 -0.02
H -0.65 1.16 -2.07
H -0.06 2.13 -0.69
H -1.80 1.85 -0.90
H -1.59 2.73 3.29

Bond lengths, start to saddle to product (Å; atoms in order): C7–H19 1.09, 1.38, 3.07; S9–Cl10 2.03, 2.53, 3.74; Cl10–H19 2.82, 1.65, 1.29


C=C(C)CCC(S)(Cl)C#N → CC1(C)CCC(Cl)(C#N)S1

Start (Å)
C -1.59 0.40 1.42
C -0.70 -0.50 1.01
C -1.04 -1.96 0.90
C 0.74 -0.16 0.68
C 0.97 1.15 -0.09
C 0.91 0.99 -1.61
S -0.63 0.28 -2.25
Cl 1.22 2.62 -2.33
C 1.99 0.11 -2.08
N 2.83 -0.61 -2.41
H -1.34 1.45 1.52
H -2.60 0.10 1.68
H -2.06 -2.16 1.22
H -0.92 -2.29 -0.14
H -0.36 -2.56 1.51
H 1.29 -0.10 1.62
H 1.19 -0.98 0.12
H 0.24 1.91 0.19
H 1.95 1.55 0.14
H -1.42 0.96 -1.41

Saddle point (Å), 166 kJ/mol above the start
C -1.57 0.45 1.02
C -0.59 -0.54 0.79
C -0.95 -1.97 0.71
C 0.84 -0.14 0.68
C 1.06 1.17 -0.07
C 0.75 1.02 -1.57
S -0.86 0.31 -1.93
Cl 0.98 2.67 -2.29
C 1.77 0.15 -2.17
N 2.58 -0.57 -2.57
H -1.26 1.37 1.49
H -2.56 0.10 1.30
H -2.00 -2.11 0.48
H -0.33 -2.51 -0.01
H -0.77 -2.40 1.71
H 1.21 -0.02 1.71
H 1.42 -0.94 0.23
H 0.43 1.97 0.32
H 2.10 1.49 0.04
H -1.58 0.70 -0.18

Product (Å), -100 kJ/mol from the start
C -1.69 0.58 0.89
C -0.71 -0.35 0.17
C -1.20 -1.78 0.22
C 0.71 -0.21 0.74
C 1.33 1.04 0.14
C 1.11 0.93 -1.37
S -0.54 0.17 -1.59
Cl 1.19 2.54 -2.15
C 2.14 0.09 -1.99
N 2.96 -0.59 -2.42
H -1.35 1.61 0.88
H -1.81 0.25 1.92
H -2.18 -1.88 -0.24
H -0.51 -2.45 -0.30
H -1.29 -2.10 1.26
H 0.69 -0.18 1.83
H 1.30 -1.09 0.44
H 0.82 1.93 0.48
H 2.39 1.14 0.36
H -2.66 0.54 0.40

Bond lengths, start to saddle to product (Å; atoms in order): S7–H20 1.34, 1.93, 2.94; C1–H20 2.89, 1.23, 1.09; C2–S7 3.35, 2.86, 1.85